[R]c1ccccc1 with hydroxyborane (addition): computed barriers for 5 substituents R (gas phase, electronic energies; relative to separate molecules; lowest routes found; machine-learned potential, ±0.7 kcal/mol)

R = trifluoromethoxy: BO.FC(F)(F)Oc1ccccc1 → OB[C@H]1C=C[C@H](OC(F)(F)F)C=C1

barrier, kcal/mol
BO.CP(C)c1ccccc1 → CP(C)[C@H]1C=C[C@H](BO)C=C1: 43
BO.Sc1ccccc1 → OB[C@H]1C=C[C@H](S)C=C1: 45
BO.FC(F)(F)Oc1ccccc1 → OB[C@H]1C=C[C@H](OC(F)(F)F)C=C1: 45
BO.Clc1ccccc1 → OB[C@H]1C=C[C@H](Cl)C=C1: 47
BO.N#Cc1ccccc1 → N#C[C@H]1C=C[C@H](BO)C=C1: 49